Loss of hydrogen fluoride, calculated reaction energy and barrier (gas phase, electronic energies; products apart; closed-shell steps only; ±0.6 kcal/mol)

(reaction energy, barrier; kcal/mol)
C=CC1(S)NC1(F)F | C=CC1(S)N=C1F.F | 25.7 | 67.7
CC(C)C(N)(F)C#N | CC(C)C(=N)C#N.F | 13.7 | 47.9
C/C(F)=C1/C[SiH2]1 | C=C=C1C[SiH2]1.F | 26.8 | 67.4
C=CC(F)CCCN | C=C/C=C\CCN.F | 10.5 | 60.0
C/C=C\[C@H](Br)O[C@](C)(O)F | C/C=C\C(Br)OC(C)=O.F | -0.3 | 34.8
CC/C(CBr)=N/CF | C=N/C(=C/Br)CC.F | 15.8 | 54.7
B[C@H](C)[C@@](C)(F)CCC | BC(C)/C(C)=C\CC.F | 15.8 | 61.9
O=C(F)CCC(=O)S | F.O=C=CCC(=O)S | 34.0 | 64.3
NCC/C=[NH+]/[B-](F)(F)F | F.NCC[C]NB(F)F | 80.7 | 68.0
CNOC1(F)NC=NO1 | CNOc1ncno1.F | 2.3 | 32.0
CC(=O)C(=O)CCC(=O)F | CC(=O)C(=O)CC=C=O.F | 34.2 | 63.5
CC(F)(Cl)OC1(Cl)CCC1 | C=C(Cl)OC1(Cl)CCC1.F | 21.4 | 56.6
O[C@H](F)[C@H]1CCO1 | F.O=CC1CCO1 | 15.0 | 47.4
N#CC(F)(F)C1CC1 | F.N#CC(F)=C1CC1 | 26.7 | 79.0
FCC1NCCN1 | C=C1NCCN1.F | 2.3 | 68.3
CO[C@]1(F)CS[C@H]1C | COC1=CSC1C.F | 20.7 | 55.3
FCC1NCCN1 | C1N[C@H]2C[C@@H]1N2.F | 23.3 | 94.1
O=C(F)C1=C(F)NC1 | C=C(C#N)C(=O)F.F | -14.1 | 96.8
CCC(C)/C=N/CF | C=N/C=C(\C)CC.F | 14.0 | 70.0
C=CC(F)CCCN | C=C=CCCCN.F | 24.7 | 72.2